Computed activation energies (gas phase, electronic energies; closed-shell steps only; from a machine-learned potential)

Start: N#CC1CCC=C1Br
- BrC1=CCC=C1.C#N: activation energy 59 ± 1 kcal/mol
- N#C/C=C(/Br)C1CC1: activation energy 75 ± 2 kcal/mol
- BrC1=CCCC12C=N2: activation energy 77 ± 2 kcal/mol
- BrC1=CCC=C1.[C-]#[NH+]: activation energy 86 ± 1 kcal/mol